Calculated barriers (gas phase, no zero-point energy; relative to separate molecules; closed-shell steps only)

product, barrier (kcal/mol)

**C=C1CC(N)O1.CCC12O[S+]1[C-]2C**
C=C(C[C-]1[S+]2OC12CC)CC(N)O	85 ± 1

* * *

**CC(=N)CPN.C[C@@H]1[C@H](O)N1N**
C[C@@H]1[C@H](O)N1N[C@@](C)(N)CPN	45 ± 1
C[C@H](CPN)NNN1[C@H](C)[C@@H]1O	94 ± 1

* * *

**C[C@@H]1C=C[C@@H](O)C[C@H]1O**
C[C@@H]1C=CC=C[C@H]1O.O	68 ± 1
C/C=C\CC(O)CC=O	69 ± 1
C[C@H]1C=C[C@H](O)C=C1.O	71 ± 1
C[C@@H]1C[C@H]2O[C@@H]1C[C@@H]2O	76 ± 1
C[C@@H]1C[C@H]2O[C@H]2C[C@H]1O	76 ± 1
C=C[C@@H](C)[C@H](O)CC=O	83 ± 1
C[C@H](/C=C\C=O)[C@@H](C)O	94 ± 1

* * *

**C1=NC2CN=C1C2**
C=NC1=CN=CC1	21 ± 1
C=C1C2N=CCN12	35 ± 2
C1=NC2=CNC1C2	57 ± 2
[C-]#[N+]C1C[C]NC1	63 ± 1